Isomers by computed energy, kJ/mol (electronic energies, gas phase; best shapes found; machine-learned potential, ±2 kJ/mol)

CC(=C=S)C#N  0
N#C[C@@]12C[C@@H]1S2  103
CC1=C(C#N)S1  111
N#CC1=C(S)C1  121

---

CC1COCSC1=S  0
CC1=C(SS)COC1  6
CC1=C(S)SCOC1  17
CC1=C([S-])[SH+]COC1  175

---

NC1=CC(=C=O)CC1  0
C=C/C(N)=C\C=C=O  56
NC1(C=C=C=O)CC1  161
N[C@@]12CC[C@@H]1C2=C=O  177
O=C=CC1NC12CC2  196
OC#CC1NC12CC2  325

---

N#CCSN=C=S  0
C=C1N=NC(=S)S1  70
S=C=N/N=C1/CS1  142
S=C1N=NC12CS2  214
S=C=NN1CC1=S  228

---

C=NN=C=COCF  0
C/N=N\C#COCF  86
C=N/N=C/[C]OCF  109

---

C=C(/C=C(/C)O)/C=N/N  0
CC(=O)/C=C(\C)CN=N  32
C=C(/C=C(/C)O)CN=N  43